[4+2] cycloaddition, calculated (electronic energies, gas phase; relative to separate molecules; ±4 kJ/mol)

reaction energy in kJ/mol
C=C(O)C(=S)Cl.C=NC1=NC1 → C=NC12CC(O)=C(Cl)SN1C2: -135
C=CN1N2CN12.C=NC1=NSC=C1 → C1=CC2=NCCC(N3N4CN43)N2S1: -113
C/C=C\C=S.C=C=C(Cl)ON1N=CO1 → C=C1[C@@H](C)C=CS[C@@]1(Cl)ON1N=CO1: -239
C/C=C\C=C=S.C=C(O)C(=C)Cl → C[C@@H]1CC(Cl)=C(O)C[C@@H]1C=C=S: -192
C=C(O)C(=S)Cl.C=NC1=NC1 → C=C(O)C1(Cl)CN=C2CN2S1: -73
C=C/N=N/C.C[Si](N)(O)C=O → CN1N=CC[C@@H]([Si@@](C)(N)O)O1: -25
FC#CC(F)Cl.O=C/N=C1/CS1 → FC1=C([C@@H](F)Cl)OC=N[C@@]12CS2: -286
C#COC(O)O.C/N=C(/O)C=S → CN1C=C(OC(O)O)SC=C1O: -226
C=C([SiH3])C#N.O=C1CC=CP1 → O=C1C[C@@H]2N=C=C([SiH3])C[C@@H]2P1: 50
CO/N=C\CBr.N=C1N=CCP1 → CON1[C@@H]2CPC(=N2)N[C@H]1CBr: 133
COn1ncnn1.FC1=CCN1 → CON1N2N=CN1[C@@]1(F)NC[C@@H]21: 59
N#C/C(Cl)=C/O.N#CCC(N)O → N[C@@H](O)CC1=N[C@@H](O)C(Cl)=C=N1: 152